Calculated relative energies of isomers, kcal/mol (gas phase, electronic energies; best shapes found; machine-learned potential, ±0.6 kcal/mol)

| isomer | energy |
|---|---|
| NC(N)C(Cl)C[SiH2]O | 0 |
| NC(N)C[SiH](Cl)CO | 1 |
| NC(N)C(Cl)[SiH2]CO | 43 |
| NC(N)C(Cl)[SiH-]C[OH2+] | 105 |

| isomer | energy |
|---|---|
| CC(C)NCC(C)ON | 0 |
| CCCNCC(C)ON | 1 |
| CC(C)NC(C)CON | 1 |

| isomer | energy |
|---|---|
| O=C=CC/C=C/[SiH](O)Br | 0 |
| O=C=C[C@@H]1C[C@H]1[Si@@H](O)Br | 5 |
| C=C[C@@H]1OC(=C)O[Si@H]1Br | 12 |
| C#CO[C@@H](C=C)[Si@@H](O)Br | 46 |

| isomer | energy |
|---|---|
| C=CCC(C#N)(CCC)SC | 0 |
| C=CCN=C=C(CCC)SC | 30 |
| C=C/C=N\[C]C(CCC)SC | 46 |